Loss of carbon monoxide, calculated barrier and reaction energy (gas phase, no zero-point energy; products apart; closed-shell steps only; from a machine-learned potential)

(barrier, reaction energy; kcal/mol)
CC[C@@H](C=O)[C@@H](C)N → CCCC(C)N.[C-]#[O+]: 81 ± 1, 0 ± 1
O=C=C1OC1P → O=C=CP.[C-]#[O+]: 21 ± 2, -52 ± 1
C/N=C/[B-]1(C(=O)NC#N)C[OH+]1 → C/N=C/B(CO)NC#N.[C-]#[O+]: 27 ± 1, -10 ± 1
C[C@@H]1[C@@H](C(O)=C=O)C(=N)N1O → C[C@@H]1[C@@H](C=O)C(=N)N1O.[C-]#[O+]: 66 ± 1, -16 ± 1
CN(/C=C/C(F)(F)F)CCC(=O)O → CN(/C=C/C(F)(F)F)CCO.[C-]#[O+]: 111 ± 1, +26 ± 1